Calculated reactions (gas phase, electronic energies; relative to separate molecules; ±3 kJ/mol)

reaction, barrier (kJ/mol)
C=NCC(=N)F.CC(F)OSO >> C=NC[C@](N)(F)OSO[C@@H](C)F  115
N/C=C\Cl.NCOC(=O)F >> F.NCOC(=O)N/C=C\Cl  130
N/C=C\Cl.NCOC(=O)F >> NCOC(=O)[C@H](Cl)[C@H](N)F  139
N/C=C\Cl.NCOC(=O)F >> NCOC(O)(F)N/C=C\Cl  185
N/C=C\Cl.NCOC(=O)F >> NCO.O=C(F)N/C=C\Cl  200
N/C=C\Cl.NCOC(=O)F >> N=C[C@H](Cl)[C@@](O)(F)OCN  204
N/C=C\Cl.NCOC(=O)F >> N=C[C@H](Cl)O[C@H](F)OCN  326
CNC/C(C)=C/C(N)F >> CNC/C(C)=C/C=N.F  155
CNC/C(C)=C/C(N)F >> C=C(/C=C/F)CNC.N  249
CNC/C(C)=C/C(N)F >> CNC/C(C)=[C-]/C([NH3+])F  326